[1,2] hydrogen shift, calculated barrier and reaction energy (gas phase, electronic energies; closed-shell steps only)

barrier, reaction energy in kcal/mol
CSC1=C(Cl)CN(C)N1>>CSC1=C(Cl)C[NH+](C)[N-]1  52.6 ± 0.6  21.8 ± 0.6
O=C=C1C2[SiH2]N12>>O=[C-]C1=C2[SiH2][NH+]12  52.6 ± 0.5  33.0 ± 0.5
C=CC(C#CCl)NN(C)C>>C=C/C(=C/[C]Cl)NN(C)C  58.5 ± 0.7  9.9 ± 0.7
CONCC1=CON1>>CONCC1[C]ON1  61.0 ± 0.6  34.8 ± 0.6
C1N=NCS1>>C1=[NH+][N-]CS1  61.9 ± 0.4  20.8 ± 0.4
CC(=O)C1C=CNC=C1>>C/C([O-])=C1\C=C[NH+]=CC1  69.8 ± 2.1  16.1 ± 0.6
OB(O)C1C=CNC=C1>>O[B-](O)=C1C=C[NH+]=CC1  72.3 ± 2.1  18.5 ± 0.6
C1=CC(c2cccs2)C=CN1>>C1=[NH+][CH-]CC(c2cccs2)=C1  72.6 ± 2.1  18.2 ± 0.8
C[C@]12C[C@H]1OC=N2>>C[C@]12C[C@H]1O[C]N2  72.9 ± 0.5  28.5 ± 0.5
C=NC1(C2CC2)CO1>>C=NC1(C2CC2)[CH-][OH+]1  73.3 ± 0.6  63.4 ± 0.6
FC(F)C1C=CNC=C1>>FC(F)C1=C[CH-][NH+]=CC1  83.2 ± 2.1  24.4 ± 0.6
CS(=O)(=O)C1C=CNC=C1>>CS(=O)(=O)C1=C[CH-][NH+]=CC1  84.3 ± 2.1  24.8 ± 0.7